Easiest reactions found, calculated (gas phase, no zero-point energy; products apart; from a machine-learned potential)

# CSSC#CC1=[PH]=C1
→ C=S.S=C=CC1=CP1: Ea = 155 ± 3 kJ/mol   ΔE = +77 ± 2 kJ/mol
→ CSPC=C=C=C=S: Ea = 181 ± 9 kJ/mol   ΔE = -92 ± 2 kJ/mol
→ CSSC=C=C1C=P1: Ea = 237 ± 2 kJ/mol   ΔE = -12 ± 2 kJ/mol
→ CSSC1=[PH]=CC#C1: Ea = 243 ± 2 kJ/mol   ΔE = +112 ± 2 kJ/mol

# C[C@@]12CC[C@@H]1[C@@H]2C=N
→ C#N.CC1=CCCC1: Ea = 198 ± 2 kJ/mol   ΔE = -82 ± 2 kJ/mol
→ C=C1CCCC1C=N: Ea = 269 ± 9 kJ/mol   ΔE = -111 ± 2 kJ/mol